Calculated start, saddle point and product (gas phase, electronic energies; ±0.4 kcal/mol)

FCC12C[PH]1=N2 → C=C(CF)N=P

Start (Å)
F -0.06 -0.11 2.27
C -0.67 0.70 1.32
C -0.11 0.37 -0.03
N 0.10 1.25 -0.95
P 0.46 -0.00 -2.16
C 0.24 -0.98 -0.57
H -0.47 1.74 1.56
H -1.74 0.51 1.35
H 1.87 0.11 -2.15
H 1.15 -1.39 -0.15
H -0.55 -1.73 -0.55

Saddle point (Å), 24.9 kcal/mol above the start
F -0.78 -0.22 2.28
C -0.87 0.64 1.20
C 0.03 0.21 0.09
N 0.43 1.10 -0.82
P 0.43 0.16 -2.18
C 0.45 -1.12 -0.13
H -0.60 1.64 1.51
H -1.91 0.64 0.87
H 1.62 0.64 -2.81
H 1.48 -1.26 -0.41
H -0.04 -1.96 0.34

Product (Å), 8.2 kcal/mol from the start
F -1.17 -0.21 2.10
C -0.81 0.63 1.06
C 0.12 -0.06 0.11
N 0.55 0.81 -0.91
P 0.46 0.32 -2.41
C 0.56 -1.31 0.27
H -0.33 1.51 1.47
H -1.72 0.93 0.54
H 1.07 1.46 -3.01
H 1.28 -1.73 -0.41
H 0.23 -1.89 1.12

Changing bonds at start, saddle and product (Å; atoms numbered as listed): C3–P5 2.24, 2.30, 2.57; P5–C6 1.88, 2.41, 3.14